[1,3] hydrogen shift: 5 computed examples (gas phase, electronic energies; closed-shell steps only; from a machine-learned potential, ±0.6 kcal/mol)

barrier in kcal/mol
NC1=C=CC(O)=N1 → NC1=C=CC(=O)N1: 36
NC(=O)SC=C=O → N=C(O)SC=C=O: 49
C=C(S)C#CC#CC → CC#CC#CC(C)=S: 55
O=C1CCON=C1Br → OC1=CCON=C1Br: 72
FC/C=C1/CO[SiH](Cl)N1 → FCCC1=N[SiH](Cl)OC1: 72